Isomers, calculated energies in kJ/mol (electronic energies, gas phase; best shapes found)

S=C1OCC=C1S  0
Sc1ccoc1S  16 ± 2
S=C1CCOC1=S  34 ± 2
C=CC(=S)C(=O)S  42 ± 2
O=CCC(S)=C=S  97 ± 2
[S-]C1=CCOC1=[SH+]  117 ± 2

C/C=C1\CCN1  0
CC#CCCN  15 ± 2
C=C=C(C)CN  24 ± 2

C=C1C=CC(C)C1(C)C  0
C#C[C@]1(C)CCC[C@@H]1C  76 ± 2
C/C=C/CC=C=C(C)C  131 ± 2
C#CC(C)(C)C(C)C=C  148 ± 2
CC1CCC#CC1(C)C  204 ± 2

NC1(C=O)CCCO1  0
CCCOC(=N)C=O  30 ± 2
C=CCC(N)(O)C=O  30 ± 2
N=C(C=O)CCCO  36 ± 2
N/C(=C/O)CCC=O  42 ± 2

N#CCC1CC=[N+]([O-])O1  0
N#CCC1C=[N+]([O-])OC1  7 ± 3
N#CC[C@H]1C[C@@H]1[N+](=O)[O-]  8 ± 3
N#CC/C=C/C=[N+](/[O-])O  22 ± 3
N#CC[C@H]1C[C@@H]1ON=O  26 ± 3
N#C/C=C/C/C=[N+](\[O-])O  31 ± 3
C=C(/C=[N+](/[O-])O)CC#N  34 ± 3
N#CCC1C/C1=[N+](/[O-])O  134 ± 3

CC(C)CC(N)N  0
CC(C)C(N)CN  15 ± 2
CC(C)[CH-]C(N)[NH3+]  301 ± 2

C=CC1(C(C)C)CC(N)=NS1  0
C=CC1(C(C)C)CC(=N)NS1  34 ± 3
C=CC(CC#N)(SN)C(C)C  42 ± 3
C=CC1(C(C)C)C=C(N)NS1  59 ± 3
CC(C)[C@]12CC(=N)N(S1)[C@@H]2C  98 ± 3
C=CC(C=C=N)(SN)C(C)C  157 ± 3

CC(C)=Cc1ccccc1  0
C/C=C/Cc1ccccc1  15 ± 2
C[C@H]1C[C@@H]1c1ccccc1  37 ± 2
C=C(C)/C=C1/C=CC=CC1  129 ± 2
C=CC/C=C1\C=CC=CC1  155 ± 2

C=C1C=C(O)C1F  0
C#C/C=C(/O)CF  24 ± 2
C=C=C/C(O)=C/F  34 ± 2

C=N/C(=C/C=N)C(=C)C  0
C=NC1=C(C)CC1C=N  21 ± 3
C=C1CC(C=N)/C1=N/C  27 ± 3
CN=C=C(C)CC=C=N  74 ± 3
C[C@]12C[C@@H]3C1=NC[C@@H]3N2  170 ± 3
C[N-]C1=C(C)CC1C#[NH+]  255 ± 9